Easiest computed reactions found for C=CCC1CS1, by partner (electronic energies, gas phase; relative to separate molecules; ±0.6 kcal/mol)

| partner | products | barrier (kcal/mol) | reaction energy (kcal/mol) |
|---|---|---|---|
| methylamine | CN[C@H](C)C[C@H]1CS1 | 49.4 | -20.8 |
| methanol | CO[C@H](C)C[C@H]1CS1 | 48.4 | -20.2 |
| ethanol | CCO[C@H](C)C[C@H]1CS1 | 54.0 | -20.3 |
| 1,3-butadiene | C1=CC[C@H](C[C@@H]2CS2)CC1 | 23.6 | -44.3 |